Computed reactions and their energies (gas phase, no zero-point energy; products apart, ions in contact; machine-learned potential, ±0.03 eV)

From CC#CN(F)C(C)(CN)CN
1. C=C(CN)CN.CC=C=NF; reaction energy 0.48 eV
2. C[C@H]1C#[N+][C@@](C)(CN)CN1.[F-]; reaction energy -0.33 eV
3. C=C(CN)CN.CC#CNF; reaction energy 1.13 eV


From C=NC1(Cl)CCN1SN
1. NC/N=C(/Cl)CCN=S; reaction energy 0.39 eV
2. C=NC1(Cl)CC=N1.[NH3+][S-]; reaction energy 1.70 eV
3. NSN1CCCN=C1Cl; reaction energy -1.10 eV